Computed reactant, transition state and product (electronic energies, gas phase; machine-learned potential, ±3 kJ/mol)

C=[NH2+].NCc1ccco1 → C=N.[NH3+]Cc1ccco1 (hydrogen transfer between molecules)

Reactant (Å):
C 1.336 2.093 0.436
C 0.541 1.339 1.359
C 0.642 0.038 0.980
O 1.441 -0.067 -0.122
C 1.861 1.193 -0.431
C 0.057 -1.228 1.488
N -1.233 -1.532 0.813
H 1.516 3.153 0.442
H -0.002 1.713 2.209
H 2.546 1.273 -1.254
H -0.069 -1.162 2.568
H 0.746 -2.044 1.279
H -1.489 -2.498 0.996
H -1.964 -0.970 1.236
C -0.897 0.468 -1.980
N -1.163 -0.757 -1.769
H -0.709 1.116 -1.132
H -0.854 0.857 -2.988
H -1.201 -1.151 -0.745
H -1.330 -1.369 -2.558

Transition state (Å), 2 kJ/mol above it:
C 1.373 2.108 0.464
C 0.569 1.342 1.367
C 0.669 0.049 0.963
O 1.477 -0.042 -0.132
C 1.901 1.220 -0.414
C 0.076 -1.224 1.440
N -1.235 -1.489 0.773
H 1.553 3.168 0.486
H 0.017 1.705 2.217
H 2.585 1.313 -1.237
H -0.056 -1.195 2.519
H 0.743 -2.046 1.196
H -1.515 -2.453 0.932
H -1.952 -0.912 1.203
C -0.950 0.422 -1.993
N -1.201 -0.794 -1.718
H -0.739 1.108 -1.180
H -0.939 0.785 -3.013
H -1.216 -1.188 -0.544
H -1.386 -1.409 -2.503

Product (Å), at -13 kJ/mol:
C 1.028 2.627 1.150
C 0.411 1.612 1.947
C 0.345 0.506 1.163
O 0.873 0.759 -0.070
C 1.281 2.061 -0.051
C -0.162 -0.858 1.397
N -1.400 -1.118 0.579
H 1.254 3.637 1.441
H 0.078 1.692 2.967
H 1.731 2.424 -0.957
H -0.412 -0.982 2.446
H 0.560 -1.619 1.108
H -1.880 -1.956 0.900
H -2.046 -0.336 0.663
C 0.143 -1.067 -2.745
N -0.739 -1.646 -2.031
H 0.709 -0.251 -2.312
H 0.355 -1.358 -3.769
H -1.151 -1.265 -0.459
H -1.203 -2.395 -2.540

Changing bonds at start, saddle and product (Å; atoms numbered as listed): N16-H19 1.10, 1.24, 1.67; N7-H19 1.60, 1.35, 1.08